Lowest calculated barriers found (gas phase, no zero-point energy; products apart; closed-shell steps only)

# CC(=O)OC(=O)COc1ccccc1

| product | barrier (kcal/mol) | reaction energy (kcal/mol) | kind |
|---|---|---|---|
| C=C=O.O=C(O)COc1ccccc1 | 39.8 ± 0.6 | +25.5 ± 0.6 | loss of ketene |
| CC(=O)OC(=O)C1OC12C=CCC=C2 | 89.1 ± 0.6 | +33.0 ± 0.6 |  |

# CC#CCC(=O)OC(=O)C[Si](C)(C)C

| product | barrier (kcal/mol) | reaction energy (kcal/mol) | kind |
|---|---|---|---|
| CC#CCC(=O)O/C(O)=C/[Si](C)(C)C | 71.1 ± 1.0 | +17.2 ± 1.0 | [1,3] hydrogen shift |
| CC#CCC(=O)OC[Si](C)(C)C.[C-]#[O+] | 98.3 ± 1.0 | +19.3 ± 1.0 | loss of carbon monoxide |

# CC(=O)OC(=O)CCN

| product | barrier (kcal/mol) | reaction energy (kcal/mol) | kind |
|---|---|---|---|
| CC(=O)NCCC(=O)O | 28.5 ± 0.6 | -17.9 ± 0.6 |  |
| CC(=O)O.O=C1CCN1 | 38.6 ± 0.7 | +11.1 ± 0.6 | loss of acetic acid |
| C=C=O.NCCC(=O)O | 39.8 ± 0.6 | +25.4 ± 0.6 | loss of ketene |
| CC(=O)O.NCC=C=O | 40.4 ± 0.6 | +27.2 ± 0.6 | loss of acetic acid |
| CC(=O)OC1(O)CCN1 | 56.0 ± 0.6 | +14.7 ± 0.6 |  |
| C=C(O)OC(=O)CCN | 75.8 ± 0.6 | +18.4 ± 0.6 | [1,3] hydrogen shift |
| CC(=O)O/C(O)=C\CN | 75.9 ± 0.6 | +18.4 ± 0.6 | [1,3] hydrogen shift |
| CC(=O)O/C(O)=C/CN | 78.6 ± 0.6 | +14.0 ± 0.6 | [1,3] hydrogen shift |
| C=N.CC(=O)OC(C)=O | 103.8 ± 0.6 | +22.5 ± 0.6 |  |

# CC(=O)OC(=O)CC1CCC1

| product | barrier (kcal/mol) | reaction energy (kcal/mol) | kind |
|---|---|---|---|
| C=C=O.O=C(O)CC1CCC1 | 38.9 ± 0.4 | +25.5 ± 0.4 | loss of ketene |
| CC(=O)O.O=C=CC1CCC1 | 39.7 ± 0.5 | +25.6 ± 0.5 | loss of acetic acid |
| CC(=O)O/C(O)=C\C1CCC1 | 75.1 ± 0.5 | +16.2 ± 0.4 | [1,3] hydrogen shift |
| CCC/C=C/C(=O)OC(C)=O | 85.9 ± 0.5 | -5.3 ± 0.4 |  |
| C=CCCCC(=O)OC(C)=O | 88.5 ± 0.5 | -3.3 ± 0.4 |  |
| COC(=O)CC1CCC1.[C-]#[O+] | 97.9 ± 0.5 | +14.5 ± 0.5 | loss of carbon monoxide |

# O=C(CCF)OC(=O)CC1CO1

| product | barrier (kcal/mol) | reaction energy (kcal/mol) | kind |
|---|---|---|---|
| O=C(O)CCF.O=C=CC1CO1 | 38.8 ± 0.8 | +25.1 ± 0.8 |  |
| CC(=O)CC(=O)OC(=O)CCF | 61.7 ± 2.2 | -27.4 ± 0.8 |  |
| O=C(CC1CO1)O/C(O)=C\CF | 74.8 ± 0.8 | +16.4 ± 0.8 | [1,3] hydrogen shift |
| O=C(CCF)OCC1CO1.[C-]#[O+] | 90.8 ± 0.8 | +11.7 ± 0.8 | loss of carbon monoxide |

# C#CCCC(=O)OC(C)=O

| product | barrier (kcal/mol) | reaction energy (kcal/mol) | kind |
|---|---|---|---|
| C#CCC=C=O.CC(=O)O | 40.9 ± 0.4 | +27.6 ± 0.4 | loss of acetic acid |
| CC(=O)/C=C1/CCC(=O)O1 | 54.9 ± 0.4 | -27.1 ± 0.4 |  |
| C=C=COC(=C)OC(C)=O | 58.5 ± 0.4 | +31.8 ± 0.4 | [3,3] sigmatropic shift |
| CC(=O)OC1=CC(=O)CC1 | 69.8 ± 0.4 | -29.6 ± 0.4 |  |
| C#CC/C=C(/O)OC(C)=O | 74.8 ± 0.4 | +17.3 ± 0.4 | [1,3] hydrogen shift |
| C#CCCC(=O)OC(=C)O | 75.1 ± 0.4 | +18.1 ± 0.4 | [1,3] hydrogen shift |
| CC(=O)OC1(O)C=C=CC1 | 89.5 ± 0.4 | +44.5 ± 0.4 |  |

# C=CCC(=O)OC(=O)CC(=O)OC

| product | barrier (kcal/mol) | reaction energy (kcal/mol) | kind |
|---|---|---|---|
| C=CCC(=O)O.COC(=O)C=C=O | 33.0 ± 0.5 | +18.8 ± 0.5 |  |
| COC(=O)/C=C1\OCCCC(=O)O1 | 61.4 ± 0.5 | +8.2 ± 0.5 |  |
| C=CCC(=O)OC(=O)C=C=O.CO | 70.5 ± 0.5 | +34.9 ± 0.5 | loss of methanol |
| COC(=O)CC(=O)OC1C=CCO1 | 72.2 ± 0.5 | +6.4 ± 0.5 |  |

# CP(C)CC(=O)OC(=O)CB(O)O

| product | barrier (kcal/mol) | reaction energy (kcal/mol) | kind |
|---|---|---|---|
| CP(C)C=C=O.O=C(O)CB(O)O | 36.4 ± 0.9 | +20.4 ± 0.9 |  |
| CP(C)CC(=O)O.O=C=CB(O)O | 39.4 ± 0.9 | +16.6 ± 0.9 |  |
| CP(C)/C=C(\O)OC(=O)CB(O)O | 76.6 ± 0.9 | +14.8 ± 0.9 | [1,3] hydrogen shift |